Computed barriers for different R in [R]C(O)C=CC=O (ring closure (ring of 4)) (gas phase, no zero-point energy; lowest routes found; from a machine-learned potential)

R = chloro: O=C/C=C/C(O)Cl → O[C@@H](Cl)[C@@H]1C=CO1

barrier, kcal/mol
O=C/C=C/C(O)CCl → O[C@@H](CCl)[C@@H]1C=CO1: 50.7 ± 0.6
O=C/C=C\CO → OCC1C=CO1: 51.2 ± 0.2
COC(O)/C=C/C=O → CO[C@@H](O)[C@H]1C=CO1: 52.4 ± 0.3
O=C/C=C/C(O)C(F)F → O[C@@H](C(F)F)[C@@H]1C=CO1: 52.5 ± 0.6
O=C/C=C/C(O)O → OC(O)C1C=CO1: 52.7 ± 0.3
NC(O)/C=C/C=O → N[C@@H](O)[C@H]1C=CO1: 52.9 ± 0.5
O=C/C=C/C(O)Cl → O[C@@H](Cl)[C@@H]1C=CO1: 54.1 ± 0.5